Ring closure (ring of 6), calculated barrier and reaction energy (electronic energies, gas phase; closed-shell steps only; ±2 kJ/mol)

(barrier, reaction energy; kJ/mol)
C=C/C(=C\C(C)=C=O)CN>>CC1=CC(CN)=CCC1=O  57  -136
C=C(CC)C(=S)N(C)C=O>>CCC1=C([S-])[N+](C)=COC1  139  109
C=C(/C=N\CN)S[SiH3]>>[SiH3]SC1=C[N-]C[NH2+]C1  140  80
C=NC(C)=C=C=CC>>CC1=NCC(C)C#C1  141  37
C=CC(=O)N(C)C=O>>C[N+]1=COCC=C1[O-]  146  138
CC=C=C=C(F)C(F)=S>>CC1C#CC(F)=C(F)S1  162  97
C/N=C/N=C\C#N>>CN1C=NC=C=N1  218  209
C=C(C)OB(C)C(=C)C>>C[B-]1=C(C)CCC(C)=[O+]1  220  106
C=C(N)C#C/C=C/O>>NC1=C=C=CC(O)C1  297  132